Computed reactions, easiest found (gas phase, no zero-point energy; relative to separate molecules; machine-learned potential)

**C=COC.O=C1C=CC(=O)C(O)=C1**

| product | reaction energy (kJ/mol) | barrier (kJ/mol) | kind |
|---|---|---|---|
| CO[C@H](C)[C@@H]1C(=O)C=CC(=O)C1=O | -63 ± 2 | 119 ± 2 | addition |
| CO[C@H]1C[C@H]2C=C(O1)C(O)=CC2=O | 161 ± 2 | 210 ± 2 | [4+2] cycloaddition |
| CO[C@H]1COC2=C(O)[C@@H]1C(=O)C=C2 | 182 ± 2 | 255 ± 9 | [4+2] cycloaddition |
| COC(C)OC1=C=CC(=O)C(O)=C1 | 134 ± 2 | 258 ± 2 | addition |
| CO/C=C/C1C=C(O)C=C(O)C1=O | -29 ± 2 | 343 ± 2 | addition |

**CN(C)C1=CC(=O)C=CC1=O.NO**

| product | reaction energy (kJ/mol) | barrier (kJ/mol) | kind |
|---|---|---|---|
| CN(C)C1=CC(=O)C(NO)CC1=O | -78 ± 4 | 160 ± 4 | addition |
| CN(C)C1=CC(=O)C(ON)CC1=O | -49 ± 4 | 187 ± 4 | addition |

**C=CO.O=C1C=CC(=O)C(CO)=C1**

| product | reaction energy (kJ/mol) | barrier (kJ/mol) | kind |
|---|---|---|---|
| O=CC[C@H]1C(=O)C=CC(=O)[C@@H]1CO | -110 ± 2 | 102 ± 2 | addition |
| O=CCC1CC(=O)C(CO)=CC1=O | -123 ± 2 | 106 ± 2 | addition |
| O=CCC1(CO)CC(=O)C=CC1=O | -110 ± 2 | 117 ± 2 | addition |
| O=C1C(CO)=CC2=C[C@H]1C[C@@H](O)O2 | 135 ± 2 | 229 ± 2 | [4+2] cycloaddition |
| CC(O)OC1=C=CC(=O)C(CO)=C1 | 125 ± 2 | 271 ± 2 | addition |

**C=C(F)/C(=C\Cl)CC**

| product | reaction energy (kJ/mol) | barrier (kJ/mol) | kind |
|---|---|---|---|
| CCC1=C(F)CC1Cl | 12 ± 2 | 206 ± 2 | ring closure (ring of 4) |
| C/C(F)=C1\[C@H](C)[C@H]1Cl | 66 ± 2 | 303 ± 9 |  |
| C=C(F)/C(=C\C)CCl | -5 ± 2 | 304 ± 2 | [1,3] hydrogen shift |
| C/C(F)=C1/[C@H](Cl)[C@@H]1C | 67 ± 2 | 312 ± 9 |  |
| C=C(F)C1(CCl)CC1 | 20 ± 2 | 323 ± 9 |  |